Calculated reactions, lowest barriers found (gas phase, no zero-point energy; reactants and products apart; machine-learned potential)

Br.O=C1C=CC(=O)C(CCl)=C1
- O=C1C=CC(O)(Br)C=C1CCl: ΔE -26 ± 4 kJ/mol   barrier 74 ± 3 kJ/mol
- O=C1C=CC(O)(Br)C(CCl)=C1: ΔE -25 ± 4 kJ/mol   barrier 84 ± 3 kJ/mol
- O=C1C=CC(=O)C(Br)(CCl)C1: ΔE -59 ± 3 kJ/mol   barrier 166 ± 3 kJ/mol
- O=C1C=C(CCl)C(=O)C(Br)C1: ΔE -58 ± 3 kJ/mol   barrier 173 ± 3 kJ/mol
- O=C1CC(Br)C(=O)C=C1CCl: ΔE -58 ± 3 kJ/mol   barrier 178 ± 3 kJ/mol
- O=C1C=CC(=O)[C@H](CCl)[C@H]1Br: ΔE -48 ± 4 kJ/mol   barrier 184 ± 3 kJ/mol


C#CC(N)C(=O)O
- O=C=O.[CH-]=C=C[NH3+]: ΔE 206 ± 2 kJ/mol   barrier 158 ± 2 kJ/mol
- C=C=CN.O=C=O: ΔE -43 ± 2 kJ/mol   barrier 172 ± 2 kJ/mol
- C#CC(N)=C(O)O: ΔE 55 ± 2 kJ/mol   barrier 295 ± 2 kJ/mol
- C#CC=N.O.[C-]#[O+]: ΔE 126 ± 2 kJ/mol   barrier 299 ± 2 kJ/mol
- C#CCN.O=C=O: ΔE -32 ± 2 kJ/mol   barrier 328 ± 2 kJ/mol


CN.O=C1C=CC(=O)C(B(O)O)=C1
- CNC1(O)C=CC(=O)C=C1B(O)O: ΔE -26 ± 4 kJ/mol   barrier 112 ± 4 kJ/mol
- CNC1(B(O)O)CC(=O)C=CC1=O: ΔE -33 ± 4 kJ/mol   barrier 185 ± 4 kJ/mol
- NC[C@H]1C(=O)C=CC(=O)[C@@H]1B(O)O: ΔE -71 ± 4 kJ/mol   barrier 208 ± 4 kJ/mol
- CNC1C=C(O)C=C(B(O)O)C1=O: ΔE -34 ± 4 kJ/mol   barrier 232 ± 4 kJ/mol